Lowest calculated barriers found (gas phase, no zero-point energy; closed-shell steps only; ±3 kJ/mol)

product, barrier, reaction energy (kJ/mol)

Reactions of C=CCN(C)C(C)(C)CC
C=[C-]C[NH+](C)C(C)(C)CC	271	260  ([1,3] hydrogen shift)
C[C@H]1CN(C)C(C)(C)[C@@H]1C	357	-99